Easiest reactions found, calculated (electronic energies, gas phase; reactants and products apart; closed-shell steps only; machine-learned potential)

product, barrier, reaction energy (kcal/mol)

Start: CCN(C)C(C)(S)CC
CC[NH+](C)C(C)([S-])CC	27.7 ± 0.6	+15.0 ± 0.6  ([1,3] hydrogen shift)
C=C.CCC(C)(S)NC	71.0 ± 0.6	+19.7 ± 0.6  (loss of ethylene)
CC.CCN(C)C(C)=S	73.9 ± 0.7	0.0 ± 0.6  (loss of ethane)
C.CCC(=S)N(C)CC	84.7 ± 0.6	-1.5 ± 0.6  (loss of methane)

* * *

Start: C=C1CC(OC(=O)O)N1
C=C1C=CN1.O=C(O)O	39.4 ± 0.6	+26.9 ± 0.6
C=C1CC(O)N1.O=C=O	45.2 ± 0.7	-3.5 ± 0.6  (loss of carbon dioxide)
N=C(CC=O)CC(=O)O	62.5 ± 0.6	-12.6 ± 0.6
CC1=NC(OC(=O)O)C1	76.0 ± 0.7	-3.5 ± 0.6
C=C=C.N=COC(=O)O	83.1 ± 2.1	+28.8 ± 0.6  (retro-[2+2] cycloaddition)

* * *

Start: C[C@H]1[C@H](N)[C@@H]1[SiH3]
CC(C=N)C[SiH3]	56.1 ± 2.1	-8.8 ± 0.4
C=CC([SiH3])CN	66.9 ± 0.4	-0.8 ± 0.4
C/C=C(\[SiH3])CN	69.2 ± 0.4	-3.9 ± 0.4
C[C-]1[C@H]([NH3+])[C@@H]1[SiH3]	74.9 ± 0.4	+71.6 ± 0.4  ([1,3] hydrogen shift)
CC1[CH-][NH2+][SiH2]C1	76.2 ± 0.4	+22.2 ± 0.4

* * *

Start: CC(=O)C(=O)OC(=O)C(=O)O
C=C1OC(O)(C(=O)O)OC1=O	53.9 ± 0.5	-1.6 ± 0.5
CC(=O)C(=O)OC=O.O=C=O	74.9 ± 0.4	-10.4 ± 0.4  (loss of carbon dioxide)

* * *

Start: C/N=C/C(=N\N)OC(C)=N
C/N=C/C(=O)NN.CC#N	24.2 ± 0.7	-9.1 ± 0.7
C.C/N=C/C(=N\N)OC#N	109.9 ± 0.7	+29.7 ± 0.7  (loss of methane)

* * *

Start: O=C=C/C=N/O.OC1N[SiH2]1
O=C/C=C\N(O)[Si@H]1N[C@@H]1O	0.0 ± 0.7	-38.0 ± 0.7  (addition)
O=C(/C=C\NO)[Si@H]1N[C@@H]1O	28.6 ± 0.7	-22.0 ± 0.7  (addition)
O=C=C/C=N/C(O)N[SiH2]O	36.3 ± 2.1	-113.2 ± 0.7

* * *

Start: N#CC1NS1.N=CSCO
N=C(/N=C\SCO)C1NS1	51.6 ± 0.7	-11.1 ± 0.7  (addition)
N=CSCOC(=N)C1NS1	53.3 ± 0.7	-9.6 ± 0.7  (addition)

* * *

Start: C=C(NC)NN=C=CC
CNC(=N)CC(C)C#N	14.1 ± 0.7	-63.5 ± 0.6  ([3,3] sigmatropic shift)
C/C=C1\CC(NC)=[NH+][N-]1	35.7 ± 0.6	-7.5 ± 0.6  (ring closure (ring of 5))
CC=C=NN/C(C)=N\C	56.9 ± 0.6	-8.1 ± 0.7  ([1,3] hydrogen shift)
C=C(/N=N/C=C\C)NC	57.0 ± 0.6	-15.8 ± 0.6  ([1,3] hydrogen shift)
C=C(/N=N/[C]CC)NC	57.4 ± 0.6	+5.7 ± 0.6  ([1,4] hydrogen shift)

* * *

Start: C=N/C(P)=C/O.CC1(N=S)CC1
CC1(N2CN=C(P)C(O)S2)CC1	2.3 ± 2.2	-45.7 ± 2.2  ([4+2] cycloaddition)
C=NC(P)(C=O)N(S)C1(C)CC1	13.9 ± 2.2	-28.6 ± 2.2  (addition)
C=NC(=P)C(O)N(S)C1(C)CC1	16.8 ± 2.2	-30.4 ± 2.2  (addition)
C[C@]1(N=S)CCN=C(P)[C@H](O)C1	63.9 ± 2.2	-44.5 ± 2.2

* * *

Start: C=CC1=N[C@H](C)[C@H]1CF
C=CC(=C\CF)/N=C/C	34.0 ± 0.6	-1.8 ± 0.6  (ring opening)
C/C=C/CF.C=CC#N	59.5 ± 2.1	+3.9 ± 0.6  (retro-[2+2] cycloaddition)
CC=C=NC(C)/C=C/F	63.2 ± 0.6	+9.2 ± 0.6
C=CC1=NC(C)C1=C.F	65.6 ± 0.6	+12.8 ± 0.6  (loss of hydrogen fluoride)

* * *

Start: CC(C=O)=C(O)O
CC1=COC1(O)O	49.5 ± 0.3	+34.9 ± 0.3  (ring closure (ring of 4))
CC(C=O)C(=O)O	58.7 ± 0.3	-4.3 ± 0.3  ([1,3] hydrogen shift)
CC(=C=O)C=O.O	59.4 ± 0.3	+23.8 ± 0.3  (loss of water)
C=C(C=O)C(=O)O.[H][H]	68.0 ± 0.3	+28.3 ± 0.3  (loss of hydrogen)

* * *

Start: C[C@H](Br)[C@H]1[C@H](C)C[C@H]1S
Br.C/C=C1/[C@H](C)C[C@H]1S	53.0 ± 0.6	+22.4 ± 0.6  (loss of hydrogen bromide)
Br.C=C[C@H]1[C@H](C)C[C@H]1S	53.0 ± 0.6	+24.5 ± 0.7  (loss of hydrogen bromide)
C[C@H](CC=S)C[C@H](C)Br	67.0 ± 0.7	-3.0 ± 0.6
C[C@H](Br)[C@@H]1C=C[C@H]1C.S	73.1 ± 0.7	+25.0 ± 0.6  (loss of hydrogen sulfide)